Computed reactions, easiest found (gas phase, electronic energies; reactants and products apart; closed-shell steps only; from a machine-learned potential)

OO/N=C1/[C@@H]2C=C[C@H]12

| product | barrier (kcal/mol) | reaction energy (kcal/mol) |
|---|---|---|
| OON=C1C=CC=C1 | 14.1 ± 2.3 | -62.0 ± 0.6 |
| N#C[C@@H]1C=C[C@@H]1OO | 28.3 ± 0.6 | -75.5 ± 0.6 |

C#CCC(=O)CC(=O)B(O)O

| product | barrier (kcal/mol) | reaction energy (kcal/mol) |
|---|---|---|
| O=C1C=C=CC(O)(B(O)O)C1 | 45.5 ± 0.8 | 13.9 ± 0.8 |
| C#CCC1(O)CC(=O)B(O)O1 | 50.4 ± 0.8 | 2.8 ± 0.8 |
| O=C1CC(=O)/C(=C/B(O)O)C1 | 53.6 ± 0.8 | -38.7 ± 0.8 |
| C=C=C.O=C=CC(=O)B(O)O | 59.7 ± 0.8 | 18.6 ± 0.8 |
| C#C/C=C(/O)CC(=O)B(O)O | 64.4 ± 0.8 | 5.5 ± 0.8 |
| C#CC=C=O.CC(=O)B(O)O | 84.9 ± 0.8 | 25.4 ± 0.8 |

CS(=O)C(=O)CC(=O)Br

| product | barrier (kcal/mol) | reaction energy (kcal/mol) |
|---|---|---|
| CSOC(=O)CC(=O)Br | 15.9 ± 0.6 | -15.4 ± 0.6 |
| C[S+](O)C(=O)/C=C(\[O-])Br | 23.7 ± 0.6 | -1.2 ± 0.6 |
| CSOCC(=O)Br.[C-]#[O+] | 52.6 ± 2.1 | 7.9 ± 0.6 |
| CS(=O)C(=O)/C=C(\O)Br | 66.5 ± 0.6 | 5.2 ± 0.6 |

C/C=C(\S)C(C)(F)/C=C/C

| product | barrier (kcal/mol) | reaction energy (kcal/mol) |
|---|---|---|
| C[C@H]1C(=S)[C@](C)(F)C[C@H]1C | 45.7 ± 2.1 | -19.1 ± 0.7 |
| C/C=C1\S[C@H](C)C[C@@]1(C)F | 51.5 ± 2.2 | -22.3 ± 0.7 |
| C/C=C1\S[C@H](C)C[C@]1(C)F | 52.3 ± 2.2 | -21.8 ± 0.7 |
| C=C[C@H]1[C@@](C)(F)[C@]1(S)CC | 64.9 ± 0.7 | 12.6 ± 0.7 |
| C=C[C@]1(S)[C@@H](CC)[C@@]1(C)F | 66.4 ± 0.7 | 12.6 ± 0.7 |

[O-]C(F)=C=[NH+]P

| product | barrier (kcal/mol) | reaction energy (kcal/mol) |
|---|---|---|
| O=C=C(F)NP | 27.3 ± 0.5 | -2.8 ± 0.4 |
| N=C(P)C(=O)F | 27.8 ± 0.4 | -32.3 ± 0.4 |
| [O-]/C(F)=C/[NH+]=P | 31.1 ± 0.5 | -28.1 ± 0.5 |

CCON1CC(C(=O)F)=C1C

| product | barrier (kcal/mol) | reaction energy (kcal/mol) |
|---|---|---|
| C=C(C(=O)F)/C(C)=N/OCC | 17.7 ± 0.8 | -17.8 ± 0.8 |
| C=C1/C(=C(\O)F)CN1OCC | 45.2 ± 0.8 | 26.5 ± 0.8 |
| C=C1C(=C=O)CN1OCC.F | 55.4 ± 0.8 | 37.0 ± 0.8 |
| CC1=C(C(=O)F)C=N1.CCO | 55.8 ± 2.1 | 16.4 ± 0.8 |

C=C[C@](C)(F)[C@@H](C)C(C)=O

| product | barrier (kcal/mol) | reaction energy (kcal/mol) |
|---|---|---|
| C=CC(=C)C(C)C(C)=O.F | 57.2 ± 0.7 | 12.4 ± 0.7 |
| C=C1OCC[C@](C)(F)[C@H]1C | 61.1 ± 0.7 | -0.7 ± 0.7 |
| CC1=C(C)[C@@](C)(F)[C@@H](C)O1 | 65.4 ± 0.7 | -8.9 ± 0.7 |
| CC1=C(C)C(C)(F)CCO1 | 67.2 ± 0.7 | -6.6 ± 0.7 |
| C=C[C@](C)(F)[C@@H](C)C(=C)O | 68.4 ± 0.7 | 11.4 ± 0.7 |

O[C@H]([SiH3])[C@@H]1C[SiH2]1

| product | barrier (kcal/mol) | reaction energy (kcal/mol) |
|---|---|---|
| O[SiH2]C/C=C\[SiH3] | 24.0 ± 0.4 | -55.4 ± 0.4 |
| O.[SiH3]/C=C1/C[SiH2]1 | 69.3 ± 0.4 | 14.3 ± 0.4 |

CC1=C(O)O[C@H](Cl)[C@H]1C

| product | barrier (kcal/mol) | reaction energy (kcal/mol) |
|---|---|---|
| Cc1coc(O)c1C.Cl | 41.1 ± 0.7 | 5.5 ± 0.6 |
| C[C@@H]1[C@@H](Cl)[C@]1(C)C(=O)O | 49.6 ± 2.1 | -7.9 ± 0.6 |
| CC(=C=O)[C@H](C)[C@H](O)Cl | 54.8 ± 0.6 | 8.6 ± 0.6 |
| C[C@@H]1[C@@H](Cl)OC(=O)[C@@H]1C | 63.5 ± 0.6 | -22.7 ± 0.6 |
| CC1=C(O)O[C@@H](C)[C@@H]1Cl | 63.9 ± 0.6 | -3.2 ± 0.6 |

C[Si@H]1C[C@@H]1O.O=C1OCCS1

| product | barrier (kcal/mol) | reaction energy (kcal/mol) |
|---|---|---|
| C[Si@H]1C[C@@H]1OC(=O)OCCS | 43.4 ± 0.8 | -11.3 ± 0.8 |

CP(C)C(=O)CC(=O)S

| product | barrier (kcal/mol) | reaction energy (kcal/mol) |
|---|---|---|
| C=C(O)P(C)C.O=C=S | 24.5 ± 0.6 | 3.0 ± 0.6 |
| CP(C)C(=O)CC(O)=S | 33.2 ± 0.6 | 3.2 ± 0.6 |
| CPC.O=C1CC(=O)S1 | 57.2 ± 0.6 | 14.4 ± 0.6 |
| CP(C)C(=O)/C=C(\O)S | 63.2 ± 0.6 | 4.5 ± 0.6 |

CC(=O)OC(=O)CC(=O)Br

| product | barrier (kcal/mol) | reaction energy (kcal/mol) |
|---|---|---|
| CC(=O)O.O=C=CC(=O)Br | 30.0 ± 0.7 | 17.8 ± 0.7 |
| C=C=O.O=C(O)CC(=O)Br | 39.1 ± 0.7 | 26.8 ± 0.7 |
| CC(=O)OC(=O)/C=C(\O)Br | 71.1 ± 0.7 | 8.0 ± 0.7 |